Calculated start, saddle point and product (gas phase, electronic energies; ±0.6 kcal/mol)

CC=C=C(F)S → C/C=C\C(F)=S ([1,3] hydrogen shift)

Start (Å)
C -0.1 -0.9 1.6
C 0.5 -0.8 0.3
C 0.0 0.0 -0.7
C -0.4 0.8 -1.6
F -1.3 0.4 -2.5
S 0.0 2.5 -1.9
H -0.4 -2.0 1.8
H 0.6 -0.7 2.4
H -1.0 -0.3 1.7
H 1.4 -1.3 0.1
H 0.9 2.6 -0.9

Saddle point (Å), 40.2 kcal/mol above the start
C -0.3 -0.9 1.3
C 0.7 -0.6 0.3
C 0.6 0.2 -0.8
C -0.4 1.0 -1.3
F -1.6 0.5 -1.8
S 0.1 2.6 -1.6
H -0.4 -1.9 1.5
H 0.0 -0.5 2.3
H -1.3 -0.4 1.1
H 1.7 -1.0 0.4
H 1.2 1.5 -1.1

Product (Å), -27.1 kcal/mol from the start
C -0.5 -1.1 0.9
C 0.7 -0.5 0.3
C 0.8 0.6 -0.5
C -0.3 1.5 -1.0
F -1.5 1.1 -0.6
S -0.1 2.8 -1.9
H -0.5 -2.2 0.6
H -0.3 -1.1 2.0
H -1.4 -0.7 0.7
H 1.7 -0.9 0.6
H 1.8 1.0 -0.8

Changing bonds at start, saddle and product (Å; atoms numbered as listed): S6-H11 1.34, 1.62, 2.83; C3-H11 2.70, 1.51, 1.08


C=C(/N=C/O)/C(Cl)=C/C → C/C=C(\Cl)C1=NC(O)C1 (ring closure (ring of 4))

Start (Å)
C -1.0 1.6 0.3
C 0.1 0.8 0.2
N 1.3 1.0 0.7
C 1.9 2.1 0.3
O 3.1 2.5 0.8
C -0.1 -0.6 -0.4
Cl 1.2 -1.0 -1.5
C -1.1 -1.4 -0.1
C -1.3 -2.8 -0.7
H -0.9 2.6 0.8
H -1.9 1.4 -0.1
H 1.6 2.7 -0.5
H 3.4 1.8 1.5
H -1.8 -1.1 0.6
H -1.4 -3.5 0.1
H -0.5 -3.1 -1.3
H -2.3 -2.8 -1.3

Saddle point (Å), 35.2 kcal/mol above the start
C -0.4 1.5 0.5
C 0.5 0.5 0.1
N 1.8 0.9 0.3
C 1.5 2.2 0.2
O 2.2 3.1 1.0
C 0.2 -0.9 -0.4
Cl 1.5 -1.7 -1.3
C -1.0 -1.4 -0.3
C -1.5 -2.7 -0.8
H -0.3 1.8 1.6
H -1.4 1.6 0.1
H 1.2 2.7 -0.7
H 2.6 2.5 1.7
H -1.7 -0.8 0.3
H -1.7 -3.4 -0.0
H -0.8 -3.1 -1.6
H -2.5 -2.5 -1.3

Product (Å), 10.7 kcal/mol from the start
C -0.1 1.6 0.4
C 0.7 0.5 -0.2
N 1.8 1.1 -0.3
C 1.2 2.3 0.1
O 1.8 2.9 1.2
C 0.3 -0.9 -0.5
Cl 1.5 -1.9 -1.2
C -0.9 -1.4 -0.3
C -1.5 -2.7 -0.6
H -0.4 1.5 1.4
H -1.0 1.9 -0.2
H 1.2 3.1 -0.7
H 2.1 2.2 1.8
H -1.6 -0.7 0.2
H -1.7 -3.2 0.4
H -0.7 -3.3 -1.1
H -2.4 -2.7 -1.2

Bond lengths, start to saddle to product (Å; atoms in order): C1-C4 2.93, 2.06, 1.56


CC/C(C#N)=N/CN → CCC(=C=N)/N=C/N ([1,5] hydrogen shift)

Start (Å)
C -1.0 -1.9 -1.6
C 0.2 -1.7 -0.6
C 0.3 -0.3 -0.2
C 0.7 0.6 -1.3
N 1.0 1.3 -2.2
N 0.0 0.1 1.0
C 0.1 1.6 1.3
N 0.9 1.7 2.5
H -1.9 -1.6 -1.1
H -1.1 -3.0 -1.9
H -0.9 -1.3 -2.5
H 1.1 -2.0 -1.1
H -0.0 -2.3 0.3
H -0.9 1.9 1.3
H 0.6 2.1 0.5
H 0.4 1.2 3.3
H 0.9 2.6 2.8

Saddle point (Å), 50.5 kcal/mol above the start
C -0.9 -2.1 -1.5
C 0.2 -1.8 -0.5
C 0.4 -0.4 -0.2
C 0.4 0.6 -1.3
N 0.3 1.8 -1.2
N 0.5 0.2 1.0
C 0.6 1.5 1.2
N 0.2 1.9 2.5
H -1.9 -1.8 -1.1
H -1.0 -3.2 -1.7
H -0.7 -1.6 -2.4
H 1.2 -2.2 -0.8
H 0.0 -2.3 0.5
H -0.1 2.1 -0.2
H 1.5 2.0 0.8
H -0.6 1.5 2.8
H 0.2 2.9 2.6

Product (Å), 14.8 kcal/mol from the start
C -0.7 -1.7 -1.9
C -0.2 -1.6 -0.5
C -0.2 -0.1 0.0
C -0.5 0.9 -0.7
N -0.8 1.8 -1.4
N 0.2 0.1 1.4
C 1.1 1.0 1.6
N 1.5 1.3 2.9
H -1.8 -1.4 -1.9
H -0.7 -2.8 -2.2
H -0.2 -1.1 -2.6
H 0.8 -2.0 -0.4
H -0.8 -2.1 0.3
H -1.8 2.1 -1.4
H 1.5 1.6 0.8
H 1.0 0.9 3.6
H 1.9 2.2 3.1

Changing bonds at start, saddle and product (Å; atoms numbered as listed): C7-H14 1.10, 1.68, 4.30; N5-H14 4.04, 1.14, 1.02